Isomers by computed energy, kcal/mol (gas phase, no zero-point energy; best shapes found; ±0.5 kcal/mol)

isomer,energy
CO[C@@H]1O[C@H](C)CCC1(C)C,0
C/C=C/CC(C)(C)C(O)OC,14
C=CCCC(C)(C)C(O)OC,17
C=C(C)[C@H](OC)O[C@H](C)CC,24

---

isomer,energy
COSC(C)[SiH2]C,0
COSCC[SiH2]C,2
CO[SH+][C-](C)[SiH2]C,32